Lowest calculated barriers found (gas phase, electronic energies; relative to separate molecules; products apart, ions in contact; closed-shell steps only)

C=C(C)OC(=O)OCBr
  C#CC.O=C(O)OCBr   activation energy 228 ± 3 kJ/mol   reaction energy 113 ± 3 kJ/mol
  C=C=C.O=C(O)OCBr   activation energy 241 ± 3 kJ/mol   reaction energy 118 ± 3 kJ/mol
  CC(=O)CC(=O)OCBr   activation energy 242 ± 3 kJ/mol   reaction energy -36 ± 3 kJ/mol
  C=C(C)OCBr.O=C=O   activation energy 263 ± 3 kJ/mol   reaction energy -27 ± 3 kJ/mol
  C=C1CC(O)(OCBr)O1   activation energy 342 ± 3 kJ/mol   reaction energy 100 ± 3 kJ/mol
  C=C1COC(OCBr)O1   activation energy 412 ± 9 kJ/mol   reaction energy 76 ± 3 kJ/mol
  C=C(C)O[C]O.O=CBr   activation energy 414 ± 3 kJ/mol   reaction energy 253 ± 3 kJ/mol

CNN/C=N/O
  C=N.N=CNO   activation energy 197 ± 2 kJ/mol   reaction energy 7 ± 2 kJ/mol
  CNNC#N.O   activation energy 251 ± 2 kJ/mol   reaction energy -95 ± 2 kJ/mol
  C[NH2+]N/[C-]=N/O   activation energy 266 ± 2 kJ/mol   reaction energy 260 ± 2 kJ/mol

N#COC(=O)C1CCO1
  N=C=O.O=C=C1CCO1   activation energy 194 ± 3 kJ/mol   reaction energy 73 ± 3 kJ/mol
  C=CC(=O)OC#N.C=O   activation energy 236 ± 9 kJ/mol   reaction energy 26 ± 3 kJ/mol
  C=C.N#COC(=O)C=O   activation energy 284 ± 3 kJ/mol   reaction energy 57 ± 3 kJ/mol
  N#CO/C(O)=C1/CCO1   activation energy 339 ± 3 kJ/mol   reaction energy 92 ± 3 kJ/mol

C=C=NC1(S)CC1
  CC#N.S=C1CC1   activation energy 106 ± 2 kJ/mol   reaction energy -9 ± 2 kJ/mol
  C=C1CCC(S)=N1   activation energy 194 ± 2 kJ/mol   reaction energy -181 ± 2 kJ/mol
  CC#N.SC1=CC1   activation energy 197 ± 2 kJ/mol   reaction energy 56 ± 2 kJ/mol
  C#C/N=C(/S)CC   activation energy 243 ± 9 kJ/mol   reaction energy -26 ± 2 kJ/mol
  C=C=NC(=S)CC   activation energy 250 ± 2 kJ/mol   reaction energy -71 ± 2 kJ/mol
  C#CN=C1CC1.S   activation energy 272 ± 2 kJ/mol   reaction energy 173 ± 2 kJ/mol

O[C@H]1OC[C@@H](CS)O1
  O=COCC(O)CS   activation energy 171 ± 2 kJ/mol   reaction energy -21 ± 2 kJ/mol
  O=COC(CO)CS   activation energy 187 ± 2 kJ/mol   reaction energy -13 ± 2 kJ/mol
  O=CCCS.O=CO   activation energy 292 ± 2 kJ/mol   reaction energy 2 ± 2 kJ/mol
  C=C1COC(O)O1.S   activation energy 335 ± 9 kJ/mol   reaction energy 77 ± 2 kJ/mol
  CC(=O)CS.O=CO   activation energy 346 ± 2 kJ/mol   reaction energy -21 ± 2 kJ/mol

CC=C=C([SiH3])P(F)C(C)N
  C/C=C1/[NH2+]C(C)P(F)[C-]1[SiH3]   activation energy 97 ± 3 kJ/mol   reaction energy 17 ± 3 kJ/mol
  C/C(N)=P\F.CCC#C[SiH3]   activation energy 193 ± 3 kJ/mol   reaction energy 83 ± 3 kJ/mol
  CC=C=C([SiH3])/P=C(\C)N.F   activation energy 286 ± 3 kJ/mol   reaction energy 133 ± 3 kJ/mol
  CC=C=C([SiH3])C(C)P(N)F   activation energy 301 ± 3 kJ/mol   reaction energy -65 ± 3 kJ/mol

CC(S)C#C/N=N\C=O
  C#CC(C)S.N#N.[C-]#[O+]   activation energy 109 ± 3 kJ/mol   reaction energy -272 ± 3 kJ/mol
  CC(S)C1=C=NN=CO1   activation energy 133 ± 3 kJ/mol   reaction energy 13 ± 3 kJ/mol
  CC(S)C=C=NN=C=O   activation energy 155 ± 3 kJ/mol   reaction energy -140 ± 3 kJ/mol
  CC1SC1=C=NNC=O   activation energy 193 ± 3 kJ/mol   reaction energy -92 ± 3 kJ/mol
  CC(S)C1=C=NNC1=O   activation energy 272 ± 9 kJ/mol   reaction energy -34 ± 9 kJ/mol

C/C(C=O)=C\N.OC1(S)NO1
  C/C(=C\N)[C@H](O)O[C@@]1(S)NO1   activation energy 86 ± 3 kJ/mol   reaction energy -6 ± 3 kJ/mol

CCC/C(OC)=C(\N)NC
  CCC/C(OC)=C(\[NH3+])[N-]C   activation energy 230 ± 3 kJ/mol   reaction energy 199 ± 3 kJ/mol

CC/C(CCC=S)=C(\C)Br
  CC[C@]12CC[C@H](S1)[C@@]2(C)Br   activation energy 169 ± 9 kJ/mol   reaction energy -68 ± 3 kJ/mol
  CCC1=CCCSC1(C)Br   activation energy 244 ± 3 kJ/mol   reaction energy -82 ± 3 kJ/mol
  CC[C@]1([C@H](C)Br)CCC1=S   activation energy 250 ± 9 kJ/mol   reaction energy -5 ± 3 kJ/mol
  CC/C(C/C=C/S)=C(\C)Br   activation energy 258 ± 3 kJ/mol   reaction energy 6 ± 3 kJ/mol
  Br.C=C=C(CC)CCC=S   activation energy 260 ± 3 kJ/mol   reaction energy 138 ± 3 kJ/mol
  C/C=C(\CC)CCC(=S)Br   activation energy 268 ± 3 kJ/mol   reaction energy -7 ± 3 kJ/mol
  C.C=C(Br)C(=C)CCC=S   activation energy 337 ± 9 kJ/mol   reaction energy 91 ± 3 kJ/mol

C/C(O)=[O+]\CCF
  CC#[O+].OCCF   activation energy 228 ± 2 kJ/mol   reaction energy 110 ± 2 kJ/mol

C=C(C)OC(C)(F)[SiH2]C
  C=C(F)[SiH2]C.CC(C)=O   activation energy 191 ± 3 kJ/mol   reaction energy 29 ± 3 kJ/mol
  C/[SiH]=C(\C)F.CC(C)=O   activation energy 251 ± 3 kJ/mol   reaction energy 122 ± 3 kJ/mol
  C=C(C)O/C(C)=[SiH]\C.F   activation energy 264 ± 3 kJ/mol   reaction energy 152 ± 3 kJ/mol
  C=C(C)O/C(C)=[SiH]/C.F   activation energy 269 ± 3 kJ/mol   reaction energy 152 ± 3 kJ/mol
  C=C(C)O.C=C(F)[SiH2]C   activation energy 269 ± 3 kJ/mol   reaction energy 75 ± 3 kJ/mol
  C#CC.C[SiH2]C(C)(O)F   activation energy 335 ± 3 kJ/mol   reaction energy 123 ± 3 kJ/mol